Calculated reaction energies (electronic energies, gas phase; products apart; ±0.6 kcal/mol)

Reactions of C=C/C(C)=C(\C(=C)C)P(F)S
1. CC1=CCCC(C)=C1P(F)S; energy change -20.4 kcal/mol  (ring closure (ring of 6))
2. C=C[C@H](C)[C@]1(C(=C)C)SP1F; energy change -2.5 kcal/mol
Reactions of OC#CCC(O)[SiH3]
1. C=C=CO.O=C[SiH3]; energy change +14.7 kcal/mol
2. O/C=C1/CC(O)[SiH2]1; energy change -26.7 kcal/mol
3. OC#CCC[SiH2]O; energy change -45.5 kcal/mol
4. O=C=CCC(O)[SiH3]; energy change -29.6 kcal/mol
5. C=C=CO.OC=[SiH2]; energy change +37.5 kcal/mol
6. OC1=CCC([SiH3])O1; energy change -37.2 kcal/mol
7. CC#CO.O=C[SiH3]; energy change +19.6 kcal/mol
Reactions of N=C(Br)[C@]1(O)CC[C@@H]1O
1. N/C(Br)=C(/O)CCC=O; energy change -7.7 kcal/mol
2. Br.N#C[C@]1(O)CC[C@@H]1O; energy change +8.7 kcal/mol  (loss of hydrogen bromide)
3. Br.O=C1CCC1O.[C-]#[NH+]; energy change +41.0 kcal/mol
4. N[C@@]1(Br)O[C@]12CC[C@@H]2O; energy change +17.1 kcal/mol
5. N/C(Br)=C(/O)C/C=C/O; energy change +2.1 kcal/mol
6. N[C@]1(Br)O[C@H]2CC[C@]21O; energy change +10.9 kcal/mol
7. N=C(Br)C(O)CCC=O; energy change -8.1 kcal/mol
8. CCC(O)C(=O)C(=N)Br; energy change -10.0 kcal/mol